Easiest reactions found, calculated (electronic energies, gas phase; reactants and products apart; machine-learned potential, ±0.7 kcal/mol)

**O=C(Cl)CCc1ccccc1.O=CO**
* O=COC(O)(Cl)CCc1ccccc1, energy change 0 kcal/mol, activation energy 17 kcal/mol  (addition)
* OC(O)O/C(Cl)=C\Cc1ccccc1, energy change 21 kcal/mol, activation energy 43 kcal/mol  (addition)

**O=CCC(=O)Cl.O=CO**
* O=COC(O)CC(=O)Cl, energy change -12 kcal/mol, activation energy 9 kcal/mol  (addition)
* O=CCC(O)(Cl)OC=O, energy change -3 kcal/mol, activation energy 15 kcal/mol  (addition)
* O=CCC(=O)OC(O)Cl, energy change -4 kcal/mol, activation energy 30 kcal/mol
* O=C(Cl)CC(=O)OCO, energy change -15 kcal/mol, activation energy 52 kcal/mol  (addition)

**O=C(Cl)CC(F)F.O=CO**
* O=COC(O)(Cl)CC(F)F, energy change 1 kcal/mol, activation energy 21 kcal/mol  (addition)
* OC(O)O/C(Cl)=C/C(F)F, energy change 20 kcal/mol, activation energy 44 kcal/mol  (addition)
* Cl.O=C(O)C(=O)CC(F)F, energy change 0 kcal/mol, activation energy 59 kcal/mol
* O=C(O)Cl.O=CCC(F)F, energy change 9 kcal/mol, activation energy 63 kcal/mol

**O=C(Cl)CCl.O=CO**
* Cl.O=COC(=O)CCl, energy change 4 kcal/mol, activation energy 34 kcal/mol
* O=COC(O)(Cl)CCl, energy change -4 kcal/mol, activation energy 49 kcal/mol  (addition)